Easiest reactions found, calculated (gas phase, no zero-point energy; products apart, ions in contact; closed-shell steps only)

Reactions of CNC(N)(OC)N1C=NCC1

| product | barrier (kcal/mol) | reaction energy (kcal/mol) | kind |
|---|---|---|---|
| C1=NCCN1.CNC(=N)OC | 40.7 ± 0.8 | 6.2 ± 0.8 |  |
| CN.COC(=N)N1C=NCC1 | 55.3 ± 0.8 | 7.7 ± 0.8 | loss of methylamine |


Reactions of NSCC(=O)CO

| product | barrier (kcal/mol) | reaction energy (kcal/mol) | kind |
|---|---|---|---|
| N.O=C(C=S)CO | 47.7 ± 0.5 | 14.2 ± 0.5 | loss of ammonia |
| NSCC1(O)CO1 | 60.9 ± 0.5 | 23.7 ± 0.5 |  |
| NS/C=C(/O)CO | 68.2 ± 0.5 | 13.0 ± 0.5 | [1,3] hydrogen shift |
| C=O.NSCC=O | 107.9 ± 0.5 | 27.6 ± 0.5 | loss of formaldehyde |


Reactions of C=C[C@@H](N)[C@@H](O)OCC

| product | barrier (kcal/mol) | reaction energy (kcal/mol) | kind |
|---|---|---|---|
| C/C=C\N.CCOC=O | 45.0 ± 0.6 | -0.7 ± 0.6 |  |
| C/C=C/N.CCOC=O | 47.5 ± 0.6 | -0.4 ± 0.6 |  |
| C=CC(N)C=O.CCO | 49.5 ± 0.6 | 17.9 ± 0.6 | loss of ethanol |
| C=C/C(N)=C/OCC.O | 70.5 ± 0.6 | 12.7 ± 0.6 | loss of water |
| C=[C-][C@@H]([NH3+])[C@@H](O)OCC | 71.9 ± 0.6 | 68.8 ± 0.6 | [1,3] hydrogen shift |
| CCO[C@H](O)[C@@H]1N[C@H]1C | 82.6 ± 0.6 | 11.0 ± 0.6 |  |
| C=CCN.CCOC=O | 87.9 ± 0.6 | 5.8 ± 0.6 |  |
| N[C@@H]1CCCCO[C@@H]1O | 109.0 ± 0.6 | -13.1 ± 0.6 |  |
| C=CC=N.CCOCO | 109.4 ± 0.7 | 22.4 ± 0.6 |  |


Reactions of C/N=N\C#CSC

| product | barrier (kcal/mol) | reaction energy (kcal/mol) | kind |
|---|---|---|---|
| C=NN=C=CSC | 45.4 ± 0.5 | -14.3 ± 0.5 | [1,5] hydrogen shift |
| CC#CSC.N#N | 72.0 ± 0.6 | -65.2 ± 0.5 | loss of nitrogen |
| CSC1=C=NNC1 | 90.8 ± 0.5 | 9.7 ± 0.5 |  |


Reactions of C=C(C)N1C(=C)C1O

| product | barrier (kcal/mol) | reaction energy (kcal/mol) | kind |
|---|---|---|---|
| C=C(C=O)N=C(C)C | 17.4 ± 0.6 | -36.2 ± 0.6 |  |
| C=C(C)NC(=C)C=O | 26.1 ± 0.6 | -35.5 ± 0.6 |  |
| C=C(C)/N=C1/CC1O | 28.1 ± 2.1 | 1.8 ± 0.6 | [1,3] shift of a group |
| C=C1N=C(C)CC1O | 34.3 ± 2.1 | -45.1 ± 0.6 | [1,3] shift of a group |
| CC1=N/C(=C\O)CC1 | 48.3 ± 0.6 | -49.7 ± 0.6 | [3,3] sigmatropic shift |


Reactions of CC(=N)/C=N\C(N)=O

| product | barrier (kcal/mol) | reaction energy (kcal/mol) | kind |
|---|---|---|---|
| CC1=NC(=O)N=C1.N | 55.3 ± 0.6 | 13.4 ± 0.6 | loss of ammonia |
| C=C1C=NC(N)(O)N1 | 58.0 ± 0.6 | 4.7 ± 0.6 |  |


Reactions of C/C=C(\C#N)OC[SiH3]

| product | barrier (kcal/mol) | reaction energy (kcal/mol) | kind |
|---|---|---|---|
| C/C=C(\C#N)O[SiH2]C | 61.9 ± 0.6 | -46.6 ± 0.6 |  |
| C/C=C1\C=N[SiH2]CO1 | 67.3 ± 0.6 | -16.7 ± 0.6 |  |
| CC=C=C=N.O=C[SiH3] | 70.5 ± 0.6 | 51.0 ± 0.6 |  |
| C/C=C(/O)C#N.C=[SiH2] | 72.5 ± 0.6 | 29.1 ± 0.6 |  |
| CC1[SiH2]COC1=C=N | 75.0 ± 0.6 | 11.5 ± 0.6 |  |
| C[C@@H]1[SiH2]CO[C@H]1C#N | 94.7 ± 0.6 | -17.9 ± 0.6 |  |


Reactions of CC/C(Cl)=C(/Cl)CC

| product | barrier (kcal/mol) | reaction energy (kcal/mol) | kind |
|---|---|---|---|
| CC=C=C(Cl)CC.Cl | 74.5 ± 0.6 | 29.7 ± 0.6 | loss of hydrogen chloride |
| C/C=C(\Cl)C(Cl)CC | 76.0 ± 0.6 | -1.5 ± 0.6 | [1,3] hydrogen shift |


Reactions of CC1=C([C@@H](C)[C@@](C)(F)Cl)NC1

| product | barrier (kcal/mol) | reaction energy (kcal/mol) | kind |
|---|---|---|---|
| C=C(C)C(=N)[C@@H](C)[C@@](C)(F)Cl | 34.5 ± 0.8 | -14.3 ± 0.8 | ring opening |
| CC1=C(/C(C)=C(/C)F)NC1.Cl | 56.0 ± 0.8 | 18.4 ± 0.8 | loss of hydrogen chloride |
| C=C(Cl)C(C)C1=C(C)CN1.F | 63.4 ± 0.8 | 18.4 ± 0.8 | loss of hydrogen fluoride |
| CC1=C(/C(C)=C(/C)F)[NH2+]C1.[Cl-] | 73.9 ± 0.8 | 6.8 ± 0.8 | loss of chloride |


Reactions of N=CC#CC#CCCl

| product | barrier (kcal/mol) | reaction energy (kcal/mol) | kind |
|---|---|---|---|
| N=C=C=C=C=CCCl | 78.0 ± 0.6 | 8.7 ± 0.6 | [1,5] hydrogen shift |
| C#CC#CCCl.C#N | 95.9 ± 0.6 | 11.0 ± 0.6 | loss of hydrogen cyanide |


Reactions of O=C(CO)C(S)Br

| product | barrier (kcal/mol) | reaction energy (kcal/mol) | kind |
|---|---|---|---|
| OCC(O)(Br)C=S | 25.0 ± 0.5 | 3.9 ± 0.5 |  |
| Br.O=C(C=S)CO | 45.1 ± 0.5 | 18.4 ± 0.5 | loss of hydrogen bromide |
| O[C@@]1([C@H](S)Br)CO1 | 61.2 ± 0.5 | 18.6 ± 0.5 |  |
| OC/C(O)=C(/S)Br | 66.2 ± 0.5 | 8.6 ± 0.5 | [1,3] hydrogen shift |
| O/C=C(/O)C(S)Br | 72.3 ± 0.5 | 10.3 ± 0.5 | [1,3] hydrogen shift |
| C=O.SCBr.[C-]#[O+] | 72.8 ± 0.6 | 24.3 ± 0.5 |  |
| O=C=CO.SCBr | 91.3 ± 0.5 | 41.2 ± 0.5 |  |


Reactions of CS/C=C(C)/C(C)=C\N

| product | barrier (kcal/mol) | reaction energy (kcal/mol) | kind |
|---|---|---|---|
| CSC/C(C)=C(/C)C=N | 30.8 ± 0.6 | 0.2 ± 0.6 | [1,5] hydrogen shift |